Calculated relative energies of isomers, eV (gas phase, no zero-point energy; best shapes found)

O=C1O[C@H]2OC[C@@H]1C2=O < O=CC1OC=CC(=O)O1 < O=C1C2=C(O)OC1OC2 < O=C1OC2OCC1=C2O
0.00, 0.25 ± 0.02, 2.65 ± 0.02, 3.15 ± 0.02

---

CC(C)(C#CC(=O)Cl)OCS < CC1(C)OCSC1(O)C#CCl < CC(C)(OCS)C(=O)C#CCl
0.00, 0.15 ± 0.03, 0.55 ± 0.03

---

C#CCCN=C=O < C=C=CC(=O)N=C < O=C1C=C=CCN1 < N#COC=C1CC1 < O=C1C=C2CCN12 < C=NC(=O)C1=CC1
0.00, 0.57 ± 0.02, 0.80 ± 0.02, 1.34 ± 0.02, 1.53 ± 0.02, 1.61 ± 0.02

---

C=C1CCC(CC)(N(C)C)O1 < C/C=C(/CCC(C)=O)N(C)C < C/C=C(/C/C=C(\C)O)N(C)C < C/C=C(/[CH-]CC(C)=O)[NH+](C)C
0.00, 0.10 ± 0.03, 0.59 ± 0.03, 2.26 ± 0.03

---

CS(=O)(=O)/C=C/N=[N+]=[N-] < C=S(=O)(O)/C=C/N=[N+]=[N-] < CS(=O)(=O)[C@H]1[C@@H]2N=NN21 < CS(=O)(O)=C=CN=[N+]=[N-]
0.00, 2.04 ± 0.03, 2.10 ± 0.03, 2.23 ± 0.03

---

CS(=O)C1C=NN=N1 < CS(=O)/C=C/N=[N+]=[N-] < [CH2-][S+](O)/C=C/N=[N+]=[N-] < C[S+](O)/[C-]=C/N=[N+]=[N-] < CS(=O)C1C2N=NN21
0.00, 0.20 ± 0.02, 1.55 ± 0.02, 2.04 ± 0.02, 2.15 ± 0.02